Calculated reactions (electronic energies, gas phase; closed-shell steps only; machine-learned potential)

From C=C1OC2=C1OC2
→ C=C1OC(=C)C1=O: activation energy 16.3 ± 0.3 kcal/mol
→ C=C=C1OCC1=O: activation energy 21.2 ± 0.3 kcal/mol
→ CC1=C2OC=C2O1: activation energy 50.1 ± 0.6 kcal/mol

From C#C/C(=C\N(C)N)C(=S)N=C
→ C=NC(=S)C(=C=CN)/C=N/C: activation energy 56.9 ± 2.2 kcal/mol
→ C=N/C([S-])=C1/C2=C[NH2+]N(C)C21: activation energy 73.6 ± 0.8 kcal/mol

From CC(F)(P)C=C=O
→ C/C(F)=C\C(=O)P: activation energy 35.0 ± 0.5 kcal/mol
→ C/C(P)=C/C(=O)F: activation energy 39.0 ± 0.5 kcal/mol
→ CC(=P)C=C=O.F: activation energy 44.8 ± 0.5 kcal/mol
→ C[C@@]1(F)P[C@H]1C=O: activation energy 46.3 ± 0.6 kcal/mol
→ C=C(P)C=C=O.F: activation energy 50.2 ± 0.5 kcal/mol
→ CC1(F)CC(=O)P1: activation energy 59.3 ± 0.5 kcal/mol
→ CC1(F)C=C(O)P1: activation energy 70.5 ± 0.6 kcal/mol

From C/C=C/C(C)=C=C(Cl)OC
→ CO/C(Cl)=C1\C(C)=CC1C: activation energy 36.5 ± 0.7 kcal/mol
→ C=[O+][C-](Cl)/C=C(C)/C=C/C: activation energy 43.6 ± 0.7 kcal/mol
→ COC#C/C(C)=C/C(C)Cl: activation energy 48.1 ± 0.8 kcal/mol
→ C/C=C/C(C)C#CCl.C=O: activation energy 60.0 ± 0.7 kcal/mol
→ COC(C)/C=C(/C)C#CCl: activation energy 60.9 ± 0.8 kcal/mol
→ C/C=C/C(C)=C(\C)C(=O)Cl: activation energy 62.3 ± 0.7 kcal/mol
→ C#CC.CC#CC(Cl)OC: activation energy 74.4 ± 0.7 kcal/mol

From C=CC(C)C(=O)COC
→ CO[C@@H]1C(=O)[C@H](C)[C@H]1C: activation energy 60.8 ± 2.0 kcal/mol
→ C=CC(C)C(=C)O.C=O: activation energy 61.8 ± 0.4 kcal/mol
→ C/C=C/CC(=O)COC: activation energy 68.1 ± 0.5 kcal/mol
→ C=CC(C)/C(O)=C\OC: activation energy 69.5 ± 0.4 kcal/mol
→ C=CC=C.COCC=O: activation energy 82.9 ± 0.4 kcal/mol

From C[C@@H]1N=C[C@](Cl)([C@@H](N)Cl)O1
→ C/C=N/[C@@H](Cl)C(=O)[C@@H](N)Cl: activation energy 32.7 ± 0.7 kcal/mol
→ C[C@@H]1N=C[C@](Cl)(C=N)O1.Cl: activation energy 33.9 ± 0.7 kcal/mol
→ Cc1ncc(C(N)Cl)o1.Cl: activation energy 36.4 ± 0.7 kcal/mol
→ CC1NC=C(Cl)O1.N=CCl: activation energy 64.6 ± 0.7 kcal/mol
→ C[C@@H]1N=C[C@@H](N)C(Cl)(Cl)O1: activation energy 71.8 ± 0.7 kcal/mol
→ CC(O)/N=C\C(Cl)=C(/N)Cl: activation energy 81.3 ± 0.7 kcal/mol